[1,3] shift of a group, calculated (gas phase, electronic energies; closed-shell steps only; from a machine-learned potential)

(barrier, reaction energy; kcal/mol)
C=C1[C@@H]2C=C[C@]12C>>C=C1[C@H]2C(C)=C[C@@H]12  35.5 ± 0.3  -1.8 ± 0.3
C/C=C\C(CBr)=C(\C)Br>>C=C(/C=C\C)C(C)(Br)Br  44.6 ± 2.1  2.8 ± 0.6
C=CS(C)(=O)=O>>CCC=S(=O)=O  106.4 ± 0.5  12.7 ± 0.4
OCC/C=C\C(F)(F)F>>OCCC(F)C=C(F)F  69.6 ± 0.6  12.9 ± 0.6
CC(=O)N[SiH2]Cl>>CC(=N)O[SiH2]Cl  12.2 ± 0.4  4.0 ± 0.4
COO/C=C/C#N>>COC(C#N)C=O  19.5 ± 2.1  -53.5 ± 0.5
C=CNC(C)=O>>C=COC(C)=N  67.4 ± 0.4  18.9 ± 0.4
C=CC(F)F>>F/C=C/CF  69.1 ± 0.4  8.1 ± 0.3
CNC(C)(CSCl)SC>>C[NH+](C)C(C)([S-])CSCl  70.3 ± 0.6  20.2 ± 0.6
CS/C=C/C(N)=O>>CC(C=S)C(N)=O  78.1 ± 2.1  0.1 ± 0.5
CC[C@@H]1O[C@@H]1C#CF>>CCC1C=C=C(F)O1  52.8 ± 0.6  -12.2 ± 0.6
CC([SiH3])/C=C(\Cl)CO>>C/C=C\C([SiH3])(Cl)CO  51.9 ± 0.6  2.7 ± 0.6
CC1(C)SCC=C1N>>C=CC1(N)SC1(C)C  49.0 ± 2.1  16.3 ± 0.6